[4+2] cycloaddition: 10 computed examples (gas phase, no zero-point energy; relative to separate molecules; ±0.8 kcal/mol)

barrier, reaction energy in kcal/mol
Cc1ocnc1C#N.O=c1[nH]c(P)cs1 | C[C@@]12OC=NC1=C=N[C@H]1SC(=O)N[C@]12P | 54.8 | 40.7
C=C(C#N)CO.CC1=C(C=N)C1 | C[C@@]12C[C@]1(C=N)CC(CO)=C=N2 | 24.8 | -8.8
CC#CPC.Cc1coc(O)n1 | CPC1=C(C)[C@@H]2O[C@@]1(O)N=C2C | 26.3 | -17.3
C=CC(=C)S.CNC/C=C/Cl | CNC[C@@H]1CC(S)=CC[C@H]1Cl | 19.8 | -48.5
C#C/C=C1\NO1.Fc1cc[nH]c1 | FC1=C[C@@H]2C=C(/C=C3\NO3)[C@H]1N2 | 29.2 | -10.7
C#CC(=N)C=O.O=C=C1NC1=O | O=CC1=C=CC2(NC2=O)C(=O)N1 | 26.2 | -50.5
C/N=N/C#CCl.CP1C=CC1S | CN1N=C=C(Cl)[C@@H]2[C@H]1[C@@H](S)P2C | 21.6 | -32.3
FC1=CNC=C1.N=C1N=NC1=S | FC1=CN[C@@H]2[C@H]1NC1=NN2C1=S | 48.2 | 44.4
C#CC(=N)C=O.O=C=C1NC1=O | O=C=C1NC12NC(C=O)=C=CO2 | 49.4 | -1.4
CC(C)(Cl)C=N.N=c1cc[nH]s1 | CC(C)(Cl)[C@@H]1NC2=C[C@@H](NS2)N1 | 45.6 | 36.8